Computed reactions and barriers (electronic energies, gas phase; relative to the pair in contact; products in contact)

C1=C(c2c[cH:1]cc[cH:2]2)CC1.[CH2:3]=[NH2+:4] → C1=C[C@H:2]2C(C3=CCC3)=C[C@@H:1]1[CH2:3][NH2+:4]2 ([4+2] cycloaddition): formed C1-C3, C2-N4; barrier 19.4 ± 0.9 kcal/mol, ΔE +3.9 ± 0.8 kcal/mol

C1=C([c:1]2cccc[cH:2]2)CC1.C=[NH2+:3] → C=[NH+:3][C:1]1(C2=CCC2)C=CC=C[CH2:2]1 (addition): broken N3-H4; formed C1-N3, C2-H4; barrier 30.0 ± 0.9 kcal/mol, ΔE +16.6 ± 0.8 kcal/mol

C1=C(c2ccc[cH:1][cH:2]2)CC1.C=[NH2+:3] → C=[NH+:3][CH:1]1C=CC=C(C2=CCC2)[CH2:2]1 (addition): broken N3-H4; formed C1-N3, C2-H4; barrier 30.6 ± 0.9 kcal/mol, ΔE +11.5 ± 0.8 kcal/mol

C1=C(c2ccco2)C[CH2:1]1.O[O-:2] → C1=C(c2ccco2)C[CH-:1]1.O[OH:2] (hydrogen transfer between molecules): broken C1-H3; formed H3-O2; barrier 6.5 ± 0.5 kcal/mol, ΔE +3.9 ± 0.5 kcal/mol

C1=C([c:1]2ccco2)CC1.O[O-:2] → O[O:2][C:1]1(C2=CCC2)[CH-]C=CO1 (addition): formed C1-O2; barrier 10.1 ± 0.5 kcal/mol, ΔE +8.4 ± 0.5 kcal/mol

C1=C([c:1]2ccc[o:2]2)CC1.[O-:3][OH:4] → C1=C([C:1](/C=C\C=[O:2])=[O:3])CC1.[OH-:4] (exchange): broken C1-O2, O3-O4; formed C1-O3; barrier 33.1 ± 0.5 kcal/mol, ΔE -25.3 ± 2.0 kcal/mol

C#[C:1]CC1=CCC1.C[S-:2] → [CH-]=[C:1](CC1=CCC1)[S:2]C (addition): formed C1-S2; barrier 13.2 ± 0.6 kcal/mol, ΔE +10.0 ± 0.7 kcal/mol

C#C[CH2:1]C1=CCC1.C[S-:2] → C[SH:2].[CH-]=C=[CH:1]C1=CCC1 (hydrogen transfer between molecules): broken C1-H3; formed H3-S2; barrier 13.8 ± 0.6 kcal/mol, ΔE +9.9 ± 0.6 kcal/mol

C(CC1=CCC1)#[CH:1].C[S-:2] → C[S:2]/[CH:1]=[C-]\CC1=CCC1 (addition): formed C1-S2; barrier 16.4 ± 0.6 kcal/mol, ΔE +11.8 ± 0.7 kcal/mol

C[S-:2].O=CC1=[CH:1]CC1 → C[S:2][CH:1]1CC/C1=C/[O-] (addition): formed C1-S2; barrier 1.1 ± 0.6 kcal/mol, ΔE -14.1 ± 0.6 kcal/mol

C[S-:3].O=[CH:2][C:1]1=CCC1 → C1=[C-:1]CC1.C[S:3][CH:2]=O (substitution at carbon): broken C1-C2; formed C2-S3; barrier 41.0 ± 0.6 kcal/mol, ΔE +38.6 ± 0.6 kcal/mol

C[S-].O=CC1=[CH:1][CH2:3][CH2:2]1 → C[S-].O=CC(=[CH2:1])[CH:2]=[CH2:3] (exchange): broken C1-C3, C2-H4; formed C1-H4; barrier 59.4 ± 0.6 kcal/mol, ΔE -16.2 ± 0.6 kcal/mol

C[O-:2].[SiH3]C1=CC[CH2:1]1 → C[OH:2].[SiH3]C1=CC[CH-:1]1 (hydrogen transfer between molecules): broken C1-H3; formed H3-O2; barrier 6.7 ± 0.5 kcal/mol, ΔE +5.2 ± 0.5 kcal/mol

FC(F)(F)[O:2][C:1]1=CCC1.[Cl-:3] → C1=[C:1]([Cl:3])CC1.FC(F)(F)[O-:2] (substitution at carbon): broken C1-O2; formed C1-Cl3; barrier 37.1 ± 0.7 kcal/mol, ΔE -2.6 ± 0.7 kcal/mol

FC(F)(F)O[C:1]1=CC[CH2:2]1.[Cl-:3] → FC(F)(F)O/[C-:1]=C/C[CH2:2][Cl:3] (two become one): broken C1-C2; formed C2-Cl3; barrier 41.5 ± 0.7 kcal/mol, ΔE +28.0 ± 0.7 kcal/mol

FC(F)(F)[O:4][C:2]1=[CH:1][CH2:3]C1.[Cl-:5] → C([C:2]#[CH:1])[CH2:3][Cl:5].FC(F)(F)[O-:4] (exchange): broken C1-C3, C2-O4; formed C3-Cl5; barrier 44.4 ± 0.7 kcal/mol, ΔE +3.9 ± 0.7 kcal/mol